Computed reactions, easiest found (gas phase, no zero-point energy; relative to separate molecules; machine-learned potential, ±0.03 eV)

Reactions of C#CC(C)[SiH3].O=C1[C@H]2S[C@@]12F

| product | reaction energy (eV) | barrier (eV) | kind |
|---|---|---|---|
| CC([SiH3])=C=C[C@@]1(O)[C@H]2S[C@]21F | -1.16 | 0.87 | addition |
| C#CC(C)[SiH2]S/C=C(/F)C=O | -3.48 | 0.95 |  |